Calculated relative energies of isomers, kcal/mol (electronic energies, gas phase; best shapes found; from a machine-learned potential, ±0.6 kcal/mol)

| isomer | energy |
|---|---|
| C=C(Cl)C1=NOCC1Br | 0 |
| C=C(Cl)/C(=N/O)C(=C)Br | 13 |
| C=C(Cl)/C(N=O)=C(/C)Br | 24 |
| CC(Br)=C=C(Cl)CN=O | 41 |